Substituent effects on [R]COC(=O)OC with phosphaethene (addition), calculated (gas phase, no zero-point energy; relative to separate molecules; closed-shell steps only; lowest routes found; from a machine-learned potential)

R = 4-(trifluoromethyl)phenyl: C=P.COC(=O)OCc1ccc(C(F)(F)F)cc1 → C=POC(OC)OCc1ccc(C(F)(F)F)cc1

| R | barrier (eV) | reaction energy (eV) |
|---|---|---|
| trifluoromethoxy | 2.20 ± 0.04 | -0.23 ± 0.04 |
| H | 2.18 ± 0.02 | -0.21 ± 0.03 |
| 4-fluorophenyl | 2.24 ± 0.05 | -0.20 ± 0.05 |
| difluoromethyl | 2.24 ± 0.03 | -0.19 ± 0.03 |
| dihydroxyboryl | 2.40 ± 0.03 | 0.12 ± 0.03 |
| formyl | 2.25 ± 0.03 | -0.15 ± 0.03 |
| carboxymethyl | 2.22 ± 0.04 | -0.24 ± 0.04 |
| amino | 2.22 ± 0.03 | -0.06 ± 0.03 |
| benzyl | 2.23 ± 0.05 | -0.23 ± 0.05 |
| cyanomethyl | 2.20 ± 0.03 | -0.24 ± 0.03 |
| bromo | 2.19 ± 0.03 | -0.35 ± 0.03 |
| dimethylphosphino | 2.18 ± 0.03 | -0.17 ± 0.03 |
| fluoro | 2.17 ± 0.03 | -0.32 ± 0.03 |
| isopropyl | 2.15 ± 0.03 | -0.21 ± 0.03 |
| 4-(trifluoromethyl)phenyl | 2.20 ± 0.05 | -0.23 ± 0.05 |
| cyclopropyl | 2.19 ± 0.03 | -0.21 ± 0.03 |
| methyl | 2.18 ± 0.03 | -0.21 ± 0.03 |